Calculated barriers (gas phase, no zero-point energy; relative to separate molecules; closed-shell steps only; from a machine-learned potential)

# N=C=NCC=N.O=C1NOO1
- N=CCNC(=N)OC1=NOO1: barrier 17.8 ± 0.8 kcal/mol
- N#CN(CC=N)C1(O)NOO1: barrier 35.1 ± 0.8 kcal/mol
- N=CCN=C=NC(=O)NOO: barrier 37.7 ± 0.8 kcal/mol


# C[C@H]1N=C[C@@H](Cl)OC1=S
- C/C=N/C=C/Cl.O=C=S: barrier 42.5 ± 0.6 kcal/mol
- CC1=C(S)OC(Cl)C=N1: barrier 55.3 ± 0.6 kcal/mol
- CC(C=S)/N=C\C(=O)Cl: barrier 66.1 ± 0.6 kcal/mol
- CC1[N-]C=C(Cl)OC1=[SH+]: barrier 70.0 ± 0.6 kcal/mol


# NNC(O)S.O=C1[NH+]=C1O[O-]
- NNC(O)[SH]=O.O=C1NC1=O: barrier 2.0 ± 0.8 kcal/mol


# FCC1=NC1Br.O[C@H]1C[C@@H]1S
- O[C@@H]1[C@@H](S)CN=C(CF)[C@H]1Br: barrier 65.6 ± 2.2 kcal/mol
- FC/C(=N\CBr)O[C@H]1C[C@@H]1S: barrier 67.7 ± 0.8 kcal/mol


# NC(F)N(C=C=O)CO
- F.N/C=[N+](\C#C[O-])CO: barrier 32.4 ± 0.6 kcal/mol
- F.N=CN(C=C=O)CO: barrier 35.6 ± 0.6 kcal/mol
- C=O.NC(F)NC=C=O: barrier 50.5 ± 0.7 kcal/mol
- O=C1CN(CO)C(F)N1: barrier 51.8 ± 0.6 kcal/mol
- NC(F)N1C=C(O)OC1: barrier 52.4 ± 0.7 kcal/mol
- NC(F)N1COC(=O)C1: barrier 58.9 ± 0.6 kcal/mol
- C=O.NC(F)/N=C\C=O: barrier 60.7 ± 0.7 kcal/mol


# Nc1n[nH]cc1O.OC/N=C\Cl
- NC1=NN[C@H]([C@H](Cl)/N=C/O)[C@H]1O: barrier 41.1 ± 0.8 kcal/mol
- NC1=C(O)C(/C(Cl)=N/CO)NN1: barrier 57.5 ± 0.8 kcal/mol


# C[C@@H](C#C[C@@H](C)CP)NN
- C=P.CC=C=CC(C)NN: barrier 47.1 ± 0.7 kcal/mol
- CC=C=CC(C)CP.N=N: barrier 51.1 ± 0.7 kcal/mol
- CC(=N)C#CC(C)CP.N: barrier 67.5 ± 0.7 kcal/mol


# CN1CN1CS.O=C=NCBr
- CN1CN1CSC(=O)NCBr: barrier 39.4 ± 0.8 kcal/mol
- CN1CN1CSN(C=O)CBr: barrier 77.9 ± 0.8 kcal/mol